Substituent effects on [R]C=CC=O with cyclopentadiene ([4+2] cycloaddition), calculated (electronic energies, gas phase; relative to separate molecules; lowest routes found; from a machine-learned potential, ±2 kJ/mol)

R = methyl: C/C=C/C=O.C1=CCC=C1 → C[C@H]1[C@H](C=O)[C@@H]2C=C[C@H]1C2

barrier, kJ/mol
C1=CCC=C1.C=CC=O → O=C[C@H]1C[C@@H]2C=C[C@H]1C2: 55
C1=CCC=C1.O=C/C=C/F → O=C[C@H]1[C@H](F)[C@H]2C=C[C@@H]1C2: 56
C1=CCC=C1.O=C/C=C/CC(=O)O → O=C[C@H]1[C@H](CC(=O)O)[C@H]2C=C[C@@H]1C2: 60
C1=CCC=C1.CC#C/C=C/C=O → CC#C[C@H]1[C@H](C=O)[C@@H]2C=C[C@H]1C2: 64
C1=CCC=C1.C=CC/C=C/C=O → C=CC[C@H]1[C@H](C=O)[C@@H]2C=C[C@H]1C2: 69
C1=CCC=C1.CC(C)/C=C/C=O → CC(C)[C@H]1[C@H](C=O)[C@@H]2C=C[C@H]1C2: 70
C/C=C/C=O.C1=CCC=C1 → C[C@H]1[C@H](C=O)[C@@H]2C=C[C@H]1C2: 72